[1,5] hydrogen shift, calculated reaction energy (gas phase, no zero-point energy; closed-shell steps only; from a machine-learned potential)

(reaction energy; kcal/mol)
C=CNC(=S)Nc1ccncc1 → C=C/N=C(/[S-])NC1=CC=[N+]=CC1: 54.0 ± 0.9
O=C(O)CC1C=CC=CC=C1 → O=C(O)CC1=CC=CCC=C1: -0.3 ± 0.4
CC#CNC(=S)NCCl → CC=C=[NH+]/C([S-])=N/CCl: 25.2 ± 0.7
CC1=C(Br)C(=O)C(Cl)C1 → C=C1CC(Cl)C(O)=C1Br: 9.2 ± 0.6
CSNC(=S)Nc1ccco1 → CS/N=C([S-])/[NH+]=C1\CC=CO1: 30.6 ± 0.8
CC#CC1C=CC=CC=C1 → CC#CC1=CC=CCC=C1: -3.8 ± 0.4
C=C/C(C)=C/CS → C/C=C(C)\C=C\S: -2.1 ± 0.5
ClC1=NC=NCC1 → ClC1=CCNC=N1: 0.9 ± 0.5
C=CC(F)=C=CC(C)C → C/C=C(/F)C#CC(C)C: -3.7 ± 0.6
N#CC1C=CC=CC=C1 → N#CC1C=C=CC=CC1: 33.8 ± 0.6